Calculated reactions, lowest barriers found (gas phase, electronic energies; reactants and products apart; machine-learned potential, ±0.7 kcal/mol)

**C[C@H](S)[C@@H](N)Br.S=C1BOC1**
  C[C@H](S)[C@H](Br)NS[C@@H]1BOC1   activation energy 43.3 kcal/mol, reaction energy -14.5 kcal/mol

---

**C=C(F)C1CC1.CC(=N)C(C)=N**
  C=C(NCC(F)C1CC1)C(C)=N   activation energy 48.2 kcal/mol, reaction energy -11.8 kcal/mol

---

**COc1cc(C(N)=O)n[nH]1**
  COc1cc(C(=N)O)n[nH]1   activation energy 47.5 kcal/mol, reaction energy +13.1 kcal/mol
  COc1cc(C(N)=O)[nH]n1   activation energy 56.5 kcal/mol, reaction energy -0.9 kcal/mol
  COC1C=C(C(N)=O)N=N1   activation energy 59.5 kcal/mol, reaction energy +33.8 kcal/mol
  COc1ccn[nH]1.N=C=O   activation energy 88.2 kcal/mol, reaction energy +21.8 kcal/mol
  C=O.NC(=O)c1cc[nH]n1   activation energy 117.5 kcal/mol, reaction energy +12.4 kcal/mol

---

**C/C=C(/P)SOC#CF**
  CC(C(P)=S)C(F)=C=O   activation energy 8.0 kcal/mol, reaction energy -58.5 kcal/mol